Calculated reactions (gas phase, electronic energies; relative to separate molecules; closed-shell steps only; from a machine-learned potential, ±0.03 eV)

C1=N[CH2:2]C(=[S:1])S1.CSN(C)CCl>>CSN(C)CCl.c1n[cH:2]c([SH:1])s1
broken C2–H3; formed S1–H3
Ea = 0.68 eV

C1=NC[C:2](=[S:1])S1.CSN(CCl)[CH3:3]>>CSN(CCl)[CH2:3][C:2]1([SH:1])CN=CS1
broken C3–H4; formed S1–H4, C2–C3
Ea = 2.64 eV


CO[NH:1][CH:2]1C=NC[S:3]1>>CO/[N:1]=[CH:2]/C=N\C[SH:3]
broken N1–H4, C2–S3; formed S3–H4
Ea = 2.29 eV

C[O:1][NH:2][CH:3]1C=NC[S:4]1>>C[O:1][CH:3]1C=NC[S:4][NH:2]1
broken O1–N2, C3–S4; formed O1–C3, N2–S4
Ea = 2.49 eV

C[O:1][NH:2][CH:3]1C=NCS1>>C1=NCS[C:3]1=[NH:2].C[OH:1]
broken O1–N2, C3–H4; formed O1–H4
Ea = 2.50 eV

C[O:1][NH:2][CH:3]1SCN=[CH:4]1>>C[O:1]/[CH:4]=N\CS[CH:3]=[NH:2]
broken O1–N2, C3–C4; formed O1–C4
Ea = 2.53 eV

CON[CH:1]1[CH:2]=N[CH2:3][S:4]1>>CON[C:1]([CH2:2]N=[CH2:3])=[S:4]
broken C1–H5, C3–S4; formed C2–H5
Ea = 2.82 eV


CO[C@@H:1]1[S:2][C@@H:3](O)[C@H:4]1C>>CO/[CH:1]=[CH:4]/C.O[CH:3]=[S:2]
broken C1–S2, C3–C4
Ea = 1.93 eV

CO[C@H]1[C@H](C)[C@H:2]([OH:3])[S:1]1>>CO[C@@H]([C@H](C)[CH:2]=[O:3])[SH:1]
broken S1–C2, O3–H4; formed S1–H4
Ea = 2.08 eV

CO[C@@H:1]1[S:2][C@@H:3](O)[C@H:4]1C>>C/[CH:4]=[CH:3]\O.CO[CH:1]=[S:2]
broken C1–C4, S2–C3
Ea = 2.29 eV

C[C@H]1[C@H:2]([O:1]C)[S:3][C@H:4]1O>>C[C@@H]([CH:2]=[S:3])[C@@H:4](O)[O:1]C
broken O1–C2, S3–C4; formed O1–C4
Ea = 2.44 eV

CO[C@@H:1]1[S:2][C@@H](O)[C@H:3]1C>>CO/[CH:1]=[C:3](\C)C(O)[SH:2]
broken C1–S2, C3–H4; formed S2–H4
Ea = 2.48 eV

CO[C@H]1S[C@H:1]([OH:2])[C@@H:3]1C>>COC(S[CH:1]=[O:2])[CH2:3]C
broken C1–C3, O2–H4; formed C3–H4
Ea = 3.76 eV